Loss of formaldehyde: 15 computed examples (gas phase, no zero-point energy; products apart, ions in contact; closed-shell steps only; machine-learned potential)

barrier, reaction energy in kJ/mol
CON(C(C)=C=O)N(C)SC>>C=O.CSN(C)/N=C(\C)C=O  126 ± 3  -135 ± 3
C=CC(C)(C=C)OC>>C=C/C(C)=C/C.C=O  186 ± 1  14 ± 1
CC(CB(O)O)OC(=O)CCO>>C=C(O)OC(C)CB(O)O.C=O  194 ± 4  191 ± 4
COC(/C=C/Br)CCl>>C=O.ClC/C=C/CBr  207 ± 2  35 ± 2
C=C(N)N(C=C=S)CO>>C=C(N)NC=C=S.C=O  212 ± 3  67 ± 3
N=C=C(F)C(Cl)(CO)CF>>C=O.N=C/C(F)=C(\Cl)CF  224 ± 3  34 ± 3
C/N=C(CN)\C(=C\CS)OC>>C=O.CNC(=C=CCS)CN  277 ± 3  108 ± 3
C=C(CO)/N=C/SC>>C=C=NCSC.C=O  280 ± 2  140 ± 2
CC(CB(O)O)OC(=O)CCO>>C=O.CC(=O)OC(C)CB(O)O  367 ± 4  65 ± 4
C=N/N=C(\F)C(C)(N)CO>>C=N/N=C(\F)C(C)N.C=O  368 ± 3  96 ± 3
COC/[NH+]=C/OC(C)=O>>C/[O+]=C(/C)OC=N.C=O  379 ± 3  157 ± 3
CC(C)(CCO)NS>>C=O.CC(C)(C)NS  379 ± 2  68 ± 2
C=C1OCC1CO>>C=C1CCO1.C=O  395 ± 1  86 ± 1
CC(C)OC(=O)CCO>>C=O.CC(=O)OC(C)C  400 ± 2  86 ± 2
CC1(CO)CO/C(=C/Cl)S1>>C=O.CC1CO/C(=C/Cl)S1  401 ± 3  91 ± 3